Lowest calculated barriers found (gas phase, electronic energies; relative to the pair in contact; products in contact)

Reactant: N#C[CH-]Cl.O
Product: [NH-]/C(O)=C\Cl
Barrier: 48.1 ± 0.3 kcal/mol
Reaction energy: 5.9 ± 0.3 kcal/mol

Reactant: N#C[CH-]Cl.O
Product: N#CC=O.[Cl-].[H][H]
Barrier: 85.3 ± 0.5 kcal/mol
Reaction energy: -4.6 ± 0.4 kcal/mol

Reactant: C=C(C)C(C)Br.C=C[O-]
Product: C=C(C)C(C)CC=O.[Br-]
Barrier: 7.3 ± 0.7 kcal/mol
Reaction energy: -45.8 ± 0.8 kcal/mol

Reactant: C=C(C)C(C)Br.C=C[O-]
Product: C=COC(C)C(=C)C.[Br-]
Barrier: 8.6 ± 0.7 kcal/mol
Reaction energy: -28.0 ± 0.8 kcal/mol

Reactant: C=C[O-].CC(Br)Cc1ccccc1
Product: C=COC(C)Cc1ccccc1.[Br-]
Barrier: 13.5 ± 1.0 kcal/mol
Reaction energy: -26.3 ± 1.0 kcal/mol

Reactant: C=C[O-].CC(Br)Cc1ccccc1
Product: C/C=C/c1ccccc1.C=CO.[Br-]
Barrier: 15.1 ± 1.0 kcal/mol
Reaction energy: -17.3 ± 1.0 kcal/mol

Reactant: C=C[O-].CC(Br)Cc1ccccc1
Product: C=CCc1ccccc1.C=CO.[Br-]
Barrier: 19.5 ± 0.9 kcal/mol
Reaction energy: -10.8 ± 0.9 kcal/mol

Reactant: C=C[O-].CC(Br)Cc1ccccc1
Product: C=CC.C=COc1ccccc1.[Br-]
Barrier: 60.3 ± 0.9 kcal/mol
Reaction energy: 5.4 ± 0.9 kcal/mol

Reactant: BrCCC1CC1.C=C[O-]
Product: C=COCCC1CC1.[Br-]
Barrier: 8.8 ± 0.7 kcal/mol
Reaction energy: -25.6 ± 0.7 kcal/mol

Reactant: BrCCC1CC1.C=C[O-]
Product: C=CC1CC1.C=CO.[Br-]
Barrier: 13.8 ± 0.7 kcal/mol
Reaction energy: -17.8 ± 0.7 kcal/mol

Reactant: BrCCC1CC1.C=C[O-]
Product: C=COC1CCCC1.[Br-]
Barrier: 74.3 ± 2.1 kcal/mol
Reaction energy: -50.3 ± 0.7 kcal/mol

Reactant: BrCCC1CC1.C=C[O-]
Product: C=COCC([CH2-])CCBr
Barrier: 74.8 ± 2.1 kcal/mol
Reaction energy: 34.5 ± 0.7 kcal/mol

Reactant: BrCCC1CC1.C=C[O-]
Product: C=COCC[CH-]CCBr
Barrier: 79.7 ± 2.1 kcal/mol
Reaction energy: 40.2 ± 0.6 kcal/mol

Reactant: BrCCc1cccs1.C=C[O-]
Product: C=COCCc1cccs1.[Br-]
Barrier: 10.3 ± 0.9 kcal/mol
Reaction energy: -26.0 ± 0.9 kcal/mol

Reactant: BrCCc1cccs1.C=C[O-]
Product: C=CO.C=Cc1cccs1.[Br-]
Barrier: 19.4 ± 0.8 kcal/mol
Reaction energy: -26.4 ± 0.9 kcal/mol

Reactant: BrCCc1cccs1.C=C[O-]
Product: BrCCc1c[c-]cs1.CC=O
Barrier: 38.8 ± 0.8 kcal/mol
Reaction energy: 34.0 ± 0.8 kcal/mol

Reactant: BrCCc1cccs1.C=C[O-]
Product: C=C([O-])C1(CCBr)C=CCS1
Barrier: 54.0 ± 0.8 kcal/mol
Reaction energy: 0.1 ± 0.8 kcal/mol

Reactant: BrCCc1cccs1.C=C[O-]
Product: C=CBr.C=C[O-].c1ccsc1
Barrier: 63.5 ± 0.8 kcal/mol
Reaction energy: 25.2 ± 0.8 kcal/mol

Reactant: BrCCOc1ccccc1.C=C[O-]
Product: C=COCCOc1ccccc1.[Br-]
Barrier: 13.6 ± 1.0 kcal/mol
Reaction energy: -28.2 ± 1.0 kcal/mol

Reactant: C=C[O-].CC(Br)OC(F)(F)F
Product: C=COC(C)OC(F)(F)F.[Br-]
Barrier: 9.7 ± 1.0 kcal/mol
Reaction energy: -30.3 ± 0.8 kcal/mol

Reactant: C=C[O-].CC(Br)OC(F)(F)F
Product: C=COC(C)Br.[O-]C(F)(F)F
Barrier: 23.4 ± 0.8 kcal/mol
Reaction energy: -26.6 ± 0.8 kcal/mol

Reactant: C=C[O-].CS(=O)(=O)CCBr
Product: C=CO.C=CS(C)(=O)=O.[Br-]
Barrier: 8.8 ± 0.7 kcal/mol
Reaction energy: -16.2 ± 0.8 kcal/mol

Reactant: C=C[O-].CS(=O)(=O)CCBr
Product: C=COCCS(C)(=O)=O.[Br-]
Barrier: 11.8 ± 0.9 kcal/mol
Reaction energy: -26.8 ± 0.8 kcal/mol

Reactant: C=C[O-].CS(=O)(=O)CCBr
Product: C=CO.C=S(=O)([O-])CCBr
Barrier: 14.2 ± 0.7 kcal/mol
Reaction energy: 13.8 ± 0.7 kcal/mol

Reactant: C=C[O-].CS(=O)(=O)CCBr
Product: C=COCCBr.CS(=O)[O-]
Barrier: 35.0 ± 0.7 kcal/mol
Reaction energy: 0.7 ± 0.7 kcal/mol

Reactant: C=C[O-].CC(Br)[Si](C)(C)C
Product: C=COC(C)[Si](C)(C)C.[Br-]
Barrier: 11.6 ± 0.8 kcal/mol
Reaction energy: -24.4 ± 0.8 kcal/mol

Reactant: C=C(C)CCBr.C=C[O-]
Product: C=COCCC(=C)C.[Br-]
Barrier: 12.6 ± 0.7 kcal/mol
Reaction energy: -30.2 ± 0.7 kcal/mol

Reactant: C=C(C)CCBr.C=C[O-]
Product: C=C.C=COC(=C)C.[Br-]
Barrier: 50.5 ± 0.7 kcal/mol
Reaction energy: -0.2 ± 0.6 kcal/mol

Reactant: C=C[O-].FCCCBr
Product: C=COCCCF.[Br-]
Barrier: 10.4 ± 0.7 kcal/mol
Reaction energy: -29.7 ± 0.6 kcal/mol

Reactant: C=C[O-].FCCCBr
Product: O=CCCCCF.[Br-]
Barrier: 11.3 ± 0.7 kcal/mol
Reaction energy: -46.7 ± 0.7 kcal/mol

Reactant: C=C[O-].FCCCBr
Product: C=CCF.C=CO.[Br-]
Barrier: 12.9 ± 0.6 kcal/mol
Reaction energy: -25.0 ± 0.7 kcal/mol

Reactant: C=C[O-].FCCCBr
Product: C=COCCCBr.[F-]
Barrier: 25.5 ± 0.6 kcal/mol
Reaction energy: 1.4 ± 0.6 kcal/mol

Reactant: C=C[O-].COCC(C)Br
Product: C=COC(C)COC.[Br-]
Barrier: 13.8 ± 0.7 kcal/mol
Reaction energy: -29.4 ± 0.7 kcal/mol

Reactant: C=C[O-].COCC(C)Br
Product: C/C=C\OC.C=CO.[Br-]
Barrier: 14.9 ± 0.7 kcal/mol
Reaction energy: -27.9 ± 0.7 kcal/mol

Reactant: C=C[O-].COCC(C)Br
Product: C/C=C/OC.C=CO.[Br-]
Barrier: 16.9 ± 0.7 kcal/mol
Reaction energy: -23.9 ± 0.8 kcal/mol

Reactant: C=C[O-].COCC(C)Br
Product: C=CCOC.C=CO.[Br-]
Barrier: 18.5 ± 0.7 kcal/mol
Reaction energy: -23.6 ± 0.8 kcal/mol